Calculated relative energies of isomers, kJ/mol (gas phase, electronic energies; best shapes found)

CC1=C(C)[C@@](C)(S)O[Si@@H](C)C1 < CC(=S)/C(C)=C(/C)C[SiH](C)O < CC1=C(C)[C-](C)[SH+]O[SiH](C)C1 < CC1=C(C)[C@@](C)(S)[OH+][Si@@H](C)[CH-]1
0, 23 ± 3, 181 ± 3, 282 ± 3

C/[O+]=C(/C)OC(=O)/C=C/F < C/[O+]=C(/C=C/F)OC(C)=O < COC1=CC(F)[O+]=C(C)O1
0, 7 ± 3, 30 ± 3

NC(Cl)SC#CSCC(=O)O < C=C(O)OC(=C=S)SC(N)Cl < N[C@@H](Cl)S[C@@H]1[C]SCC(=O)O1
0, 98 ± 3, 109 ± 3

CC1COC(=O)C(Cl)=C1N=O < CC(C=O)/C(=N\O)C(Cl)=C=O < C[C@@H]1CO[C@@]1(N=O)C(Cl)=C=O
0, 43 ± 9, 188 ± 9

CC1(C)CC[SiH2]C1 < CCC1(C)C[SiH2]C1 < CC1[SiH2]CC1(C)C
0, 71 ± 2, 73 ± 2

C=CC(=C)C(C#N)C(C)(C)O < C=C/C=C/N=C=CC(C)(C)O < C=C=CCN=C=CC(C)(C)O
0, 105 ± 3, 181 ± 3

C[C@@H]1CC/C1=N\C[C@@H]([SiH3])Cl < C[C@@H]1CC[C@H]1N1C[C@@]1([SiH3])Cl < CC1CCC1[NH+]1CC1([SiH2-])Cl
0, 78 ± 3, 254 ± 3

CC1=NC(N)=NCC1 < CC1=CCNC(N)=N1 < CC1=NC(=N)NCC1 < C=C1CCNC(N)=N1 < CC1CC=NC(N)=N1 < C[C@@]12C[C@@H]1NC(N)=N2 < NC1=NCCC2CN12 < C=N/C(N)=N\C(=C)C < CC1=[NH+]C(=N)[N-]CC1
0, 10 ± 2, 11 ± 2, 12 ± 2, 15 ± 2, 62 ± 2, 95 ± 2, 114 ± 2, 146 ± 2

CC1=C(F)C(=O)COC1Br < CC1=C(F)C(=O)C(Br)OC1 < C[C@]12COC(=O)[C@@]1(F)[C@@H]2Br < C[C@]1(C=O)C[C@@]1(F)C(=O)Br < C[C@@]1(C(F)=C=O)CO[C@@H]1Br
0, 6 ± 3, 17 ± 3, 41 ± 3, 178 ± 3

O=N/C=C\O < [O-][N+]#CCO < OC=C=NO < [C-]#[N+]OCO
0, 21 ± 2, 55 ± 2, 86 ± 2